Loss of propene: 12 computed examples (gas phase, no zero-point energy; closed-shell steps only; machine-learned potential)

(barrier; kJ/mol)
C#CC(=S)C(N)(F)C(C)C → C#C/C(S)=C(\N)F.C=CC: 196 ± 3
CCN(S)C(=O)OC(C)C → C=CC.CCN(S)C(=O)O: 203 ± 3
CC(C)O/N=C/P → C=CC.O=NCP: 261 ± 2
CC(C)CC1=NCC(=O)SN1 → C=C1NCC(=O)SN1.C=CC: 262 ± 3
C/N=C\CC(C)C → C=CC.C=CNC: 269 ± 2
C/N=C(/CO)CC(C)C → C=C(CO)NC.C=CC: 276 ± 3
B[C@@H](C)C[C@H](C)CC=C → BC(C)CC=C.C=CC: 277 ± 3
CN/C=N/OC(C)C → C=CC.CNCN=O: 284 ± 2
CN/C=N/OC(C)C → C=CC.CN/C=N/O: 292 ± 2
C=CC/C(CC)=N\C → C=CC.CC=C=NC: 297 ± 2
C=CCC/C(=N\C)[Si](C)(C)C → C=CC.C=NC(=C)[Si](C)(C)C: 300 ± 9
CCC/C=N/C → C=CC.[CH]NC: 332 ± 2